Computed reactions, easiest found (electronic energies, gas phase; relative to the pair in contact; products in contact; closed-shell steps only; machine-learned potential)

Start: CC(C)C=S(=O)([O-])Cl.F

| product | barrier (kJ/mol) | reaction energy (kJ/mol) | kind |
|---|---|---|---|
| C=S(=O)([O-])Cl.CC(C)F | 374 ± 3 | 59 ± 3 |  |

Start: C=[N+]([O-])[O-].NCCS(=O)(=O)Cl

| product | barrier (kJ/mol) | reaction energy (kJ/mol) | kind |
|---|---|---|---|
| C=[N+]([O-])OS(=O)(=O)CCN.[Cl-] | 26 ± 3 | -142 ± 3 | substitution at sulfur |

Start: C=[N+]([O-])[O-].NC(=O)/C=C/[N+](=O)[O-]

| product | barrier (kJ/mol) | reaction energy (kJ/mol) | kind |
|---|---|---|---|
| C=[N+]([O-])OC(C=[N+]([O-])[O-])C(N)=O | 56 ± 4 | 43 ± 4 | addition |

Start: C=[NH+]C.N

| product | barrier (kJ/mol) | reaction energy (kJ/mol) | kind |
|---|---|---|---|
| C=N.C[NH3+] | 338 ± 2 | 21 ± 1 | substitution at carbon |
| CN(C)[NH3+] | 368 ± 1 | 137 ± 1 | addition |